Calculated reaction path (electronic energies, gas phase; ±0.6 kcal/mol)

O=C[C@H](CF)[C@@H]1CO1 → O=CCO/C=C/CF

Start (Å)
C -0.415 -0.977 1.385
C -0.489 0.001 0.222
C -0.814 1.393 0.709
O -0.137 2.360 0.452
F -1.642 -1.031 2.028
C 0.800 -0.026 -0.550
C 0.815 -0.035 -2.007
O 1.042 -1.241 -1.265
H -0.175 -1.973 1.018
H 0.331 -0.668 2.118
H -1.309 -0.329 -0.424
H -1.717 1.483 1.332
H 1.666 0.371 -0.035
H 1.679 0.346 -2.531
H -0.125 -0.004 -2.543

Saddle point (Å), 49.3 kcal/mol above the start
C -0.548 -1.080 1.468
C -0.501 -0.284 0.196
C -0.621 1.178 0.377
O -0.181 1.923 -0.516
F -1.786 -0.921 2.084
C 0.858 -0.356 -0.629
C 0.650 0.729 -1.606
O 1.079 -1.356 -1.472
H -0.404 -2.136 1.252
H 0.214 -0.751 2.175
H -1.264 -0.631 -0.507
H -0.996 1.649 1.288
H 1.675 -0.125 0.085
H 1.493 1.289 -1.990
H -0.156 0.540 -2.300

Product (Å), -4.8 kcal/mol from the start
C -1.469 -0.860 1.711
C -0.715 -0.328 0.547
C -0.163 0.887 0.612
O 0.558 1.525 -0.339
F -2.830 -0.940 1.413
C 1.701 -0.342 -1.371
C 0.736 0.813 -1.546
O 1.817 -1.224 -2.182
H -1.151 -1.867 1.974
H -1.362 -0.210 2.579
H -0.651 -0.953 -0.331
H -0.246 1.498 1.500
H 2.318 -0.301 -0.456
H 1.175 1.517 -2.251
H -0.211 0.454 -1.952

Bond lengths, start to saddle to product (Å; atoms in order): C2-C6 1.50, 1.59, 3.08; C7-O8 1.43, 2.13, 2.39; O4-C7 3.56, 1.82, 1.41